Lowest calculated barriers found (gas phase, electronic energies; products apart; closed-shell steps only; ±0.6 kcal/mol)

**N[C@@]12C[C@@H]1N2SCF**

| product | barrier (kcal/mol) | reaction energy (kcal/mol) |
|---|---|---|
| C=C/C(N)=N/SCF | 18.9 | -55.6 |
| N[C]C/C=N/SCF | 27.0 | -11.5 |

**CNC(C)N(O)C=C=N**

| product | barrier (kcal/mol) | reaction energy (kcal/mol) |
|---|---|---|
| CNC(C)/N=C/C(=N)O | 34.7 | -64.6 |
| CNC(C)/N=C/C#N.O | 39.0 | -49.1 |
| C/C=N/C.N=C/C=N\O | 41.9 | -8.0 |
| C#N.[CH]N(O)C(C)NC | 62.2 | 24.1 |
| CCNC.N=C=CN=O | 101.5 | 19.1 |

**CC/N=C(\Br)C(C)(C)C**

| product | barrier (kcal/mol) | reaction energy (kcal/mol) |
|---|---|---|
| C=C.CC(C)(C)C(=N)Br | 76.0 | 23.5 |
| CC(C)(C)/C=N/CCBr | 82.8 | 6.0 |
| CCN(C)C(Br)=C(C)C | 100.7 | 15.1 |